Computed reactions, easiest found (gas phase, no zero-point energy; reactants and products apart)

reaction, barrier, reaction energy (kcal/mol)
C=NC1(O)CO1.CC1=NC(Cl)C1>>C=N[C@@]1(O[C@@]2(C)C[C@H](Cl)N2)CO1,29.7 ± 0.8,-15.3 ± 0.8
C=NC1(O)CO1.CC1=NC(Cl)C1>>CN([C@@]1(C)CC(Cl)=N1)[C@@]1(O)CO1,30.0 ± 0.9,-20.8 ± 0.8
C=NC1(O)CO1.CC1=NC(Cl)C1>>C=N[C@@]1(O)CN2[C@@H](Cl)C[C@@]2(C)O1,41.9 ± 0.8,-46.6 ± 0.9
OB(O)C1COO1>>C=O.O=CB(O)O,29.3 ± 2.1,-50.2 ± 0.5